Easiest reactions found, calculated (gas phase, no zero-point energy; relative to separate molecules; ±3 kJ/mol)

Start: C/C=C/NN.C=C=CC(=O)P
* CC(/C=N/N)C/C=C\C(=O)P, barrier 120 kJ/mol   reaction energy -178 kJ/mol  (addition)
* C=C=CC(=O)PC(CC)NN, barrier 147 kJ/mol   reaction energy -90 kJ/mol  (addition)